Partners for O=P(O)(O)OCBr: lowest calculated barriers found (electronic energies, gas phase; relative to separate molecules; machine-learned potential, ±0.7 kcal/mol)

| partner | products | barrier (kcal/mol) | reaction energy (kcal/mol) |
|---|---|---|---|
| N,N-dimethylvinylamine | CN(C)C(Br)CCOP(=O)(O)O | 16.3 | -34.0 |
| hydrogen cyanide | N=COP(=O)(O)OCBr | 19.4 | -3.7 |
| ozone | O=P(O)(OCBr)OOOO | 22.4 | 13.2 |
| hydroxylamine | NOP(O)(O)(O)OCBr | 23.3 | 0.2 |
| phosphaethene | O=P(O)(OCP)OCBr | 24.7 | -10.9 |